Lowest calculated barriers found (electronic energies, gas phase; products apart; from a machine-learned potential)

**N#COC1CS1**
→ O=C=NCC=S: activation energy 44.6 ± 0.5 kcal/mol; reaction energy -24.4 ± 0.4 kcal/mol
→ N#CSCC=O: activation energy 47.0 ± 0.4 kcal/mol; reaction energy -20.8 ± 0.4 kcal/mol
→ C1=CS1.N=C=O: activation energy 48.1 ± 0.4 kcal/mol; reaction energy +22.2 ± 0.4 kcal/mol
→ N#CO/C=C/S: activation energy 56.5 ± 2.0 kcal/mol; reaction energy +2.5 ± 0.4 kcal/mol
→ C=C(S)OC#N: activation energy 58.6 ± 2.0 kcal/mol; reaction energy +2.3 ± 0.4 kcal/mol
→ [C-]#[N+]SCC=O: activation energy 72.1 ± 2.2 kcal/mol; reaction energy +7.7 ± 0.4 kcal/mol